Calculated reactions (gas phase, electronic energies; from a machine-learned potential, ±0.5 kcal/mol)

Reactant: C=CC(Cl)C#CC
Product: C=CC=C=C(C)Cl
Barrier: 49.2 kcal/mol

Reactant: C=CC(Cl)C#CC
Product: C=C=C=CC=C.Cl
Barrier: 52.5 kcal/mol

Reactant: C=CC(Cl)C#CC
Product: C=C=C1[C@@H](C)[C@@H]1Cl
Barrier: 57.4 kcal/mol

Reactant: C=CC(Cl)C#CC
Product: CC1=CC(Cl)=CC1
Barrier: 70.0 kcal/mol

Reactant: C=CC(Cl)C#CC
Product: C#C.CC=C=CCl
Barrier: 72.6 kcal/mol